Hydrogen shift, calculated barrier and reaction energy (electronic energies, gas phase; closed-shell steps only; machine-learned potential, ±0.6 kcal/mol)

(barrier, reaction energy; kcal/mol)
- FCC1CC=NN1 → FCC1C=C[N-][NH2+]1: 61.8, 35.2
- Nc1ccc(CC(=O)Cl)cc1 → N=C1C=CC(CC(=O)Cl)=CC1: 81.2, 27.8
- C[C@H]1CN[C@@H](C)C1=O → CC1=C([O-])C(C)[NH2+]C1: 58.8, 37.2
- C=C(F)C1=C(C)CCO1 → C=C(F)[C-]1[OH+]CC=C1C: 81.8, 69.3
- CN1BC(F)CC1 → C[N+]1=CCC(F)[BH2-]1: 65.3, 20.7
- CC1=NCN2OB1C(N)=C2C → CC1=[B-]2ON(C=N1)C(C)C2=[NH2+]: 54.6, 20.3